Reactions found by calculation (gas phase, no zero-point energy; products apart; closed-shell steps only; ±3 kJ/mol)

reactant: N#C[C:1]1([F:2])C(=S)CC[NH:3]1
product: N#C[C:1]1=[N:3]CCC1=S.[FH:2]
bonds: broken C1–F2, N3–H4; formed F2–H4
barrier: 182 kJ/mol
reaction energy: +14 kJ/mol

reactant: N#CC1(F)C(=[S:4])[CH2:3][CH2:2][NH:1]1
product: N#CC(F)(C(=[CH2:3])[SH:4])[N:1]=[CH2:2]
bonds: broken N1–H5, C2–C3; formed S4–H5
barrier: 248 kJ/mol
reaction energy: +83 kJ/mol

reactant: N#CC1(F)NC[CH2:1]C1=[S:2]
product: N#CC1(F)NC[CH:1]=C1[SH:2]
bonds: broken C1–H3; formed S2–H3
barrier: 275 kJ/mol
reaction energy: -3 kJ/mol

reactant: N#C[C:1]1(F)C(=[S:4])C[CH2:3][NH:2]1
product: N#C/[C:1](F)=C(/C[CH:3]=[NH:2])[SH:4]
bonds: broken C1–N2, C3–H5; formed S4–H5
barrier: 281 kJ/mol
reaction energy: +48 kJ/mol

reactant: N#CC1(F)[NH:1]CC[C:2]1=[S:3]
product: N#C[C@]1(F)[N:1]2CC[C@@:2]12[SH:3]
bonds: broken N1–H4; formed N1–C2, S3–H4
barrier: 326 kJ/mol
reaction energy: +154 kJ/mol

reactant: F[C:2]1(C#[N:1])C(=S)C[CH2:4][NH:3]1
product: F[C:2](=C=[NH:1])C(=S)C[CH:4]=[NH:3]
bonds: broken C2–N3, C4–H5; formed N1–H5
barrier: 337 kJ/mol
reaction energy: +138 kJ/mol

---

reactant: N#CC1=[N:1]N([SH:2])CC1
product: N#CC1=[NH+:1]N([S-:2])CC1
bonds: broken S2–H3; formed N1–H3
barrier: 177 kJ/mol
reaction energy: +99 kJ/mol

reactant: N#CC1=N[N:1](S)C[CH2:2]1
product: N#CC1=[CH:2]C[NH+:1](S)[N-]1
bonds: broken C2–H3; formed N1–H3
barrier: 264 kJ/mol
reaction energy: +183 kJ/mol

reactant: N#C[C:1]1=N[N:2](S)[CH2:3][CH2:4]1
product: N#C[CH:1](/N=[N:2]/S)[CH:4]=[CH2:3]
bonds: broken N2–C3, C4–H5; formed C1–H5
barrier: 327 kJ/mol
reaction energy: +80 kJ/mol

reactant: N#CC1=N[N:1]([SH:2])[CH2:3]C1
product: N#C/C(C[CH3:3])=N/[N:1]=[S:2]
bonds: broken N1–C3, S2–H4; formed C3–H4
barrier: 394 kJ/mol
reaction energy: +84 kJ/mol